Computed reactions, easiest found (gas phase, electronic energies; reactants and products apart; closed-shell steps only; from a machine-learned potential, ±0.7 kcal/mol)

# CC(=N)CSF.CNCCC=O

| product | barrier (kcal/mol) | reaction energy (kcal/mol) |
|---|---|---|
| C=C(CSF)NC(O)CCNC | 25.8 | -9.1 |
| C.CN(CCC=O)C(=N)CSF | 79.3 | -7.9 |

# C=C(C)N1C[SiH2]C1

| product | barrier (kcal/mol) | reaction energy (kcal/mol) |
|---|---|---|
| C=C(C)[NH+]1C[SiH-]C1 | 57.9 | 37.7 |

# CCN(CO)C(F)(S)N=O

| product | barrier (kcal/mol) | reaction energy (kcal/mol) |
|---|---|---|
| CCN(CO)C(F)([S-])[NH+]=O | 22.8 | 8.7 |
| CC/N=C\O.O/N=C(/F)S | 34.6 | -8.1 |
| CC[NH+](CO)C(F)([S-])N=O | 35.3 | 5.6 |
| C/C=N/CO.O/N=C(/F)S | 38.3 | -1.8 |
| C=O.CCNC(F)(S)N=O | 47.6 | 14.7 |
| C=C.O=NC(F)(S)NCO | 78.3 | 19.0 |